Calculated reaction energies (gas phase, electronic energies; reactants and products apart; closed-shell steps only; from a machine-learned potential)

CC#CB(C)C.CN1C(=O)C1=S

| product | reaction energy (eV) |
|---|---|
| C=C=C(SC1C(=O)N1C)B(C)C | -0.49 ± 0.04 |


NC/C(=C/O)CCCS

| product | reaction energy (eV) |
|---|---|
| NCC1(CO)CCCS1 | -0.81 ± 0.03 |
| NC[C@H]1CCCS[C@H]1O | -0.84 ± 0.03 |
| NCC([C]O)CCCS | 2.12 ± 0.03 |
| NCC(C=O)CCCS | -0.27 ± 0.03 |
| C=C(C=O)CN.CCS | 0.52 ± 0.03 |
| OCC1(CCCS)CN1 | 0.53 ± 0.03 |


C/C(N)=C/O.C=C[C@H]1C[C@H]1S

| product | reaction energy (eV) |
|---|---|
| C[C@H]([C@H]1C[C@H]1S)[C@](C)(N)C=O | -1.30 ± 0.03 |


CC1=C[C@H](C)[C@@H]([SiH3])N1O

| product | reaction energy (eV) |
|---|---|
| CC1=CC(C)C=N1.O[SiH3] | -2.10 ± 0.03 |
| CC1=CC(C)=NC1[SiH3].O | -1.61 ± 0.03 |
| CC1=CC(C)C([SiH3])=N1.O | -1.23 ± 0.03 |
| C[C@H]1C[C@@]2(C)ON2[C@@H]1[SiH3] | 0.04 ± 0.03 |


C=C1PON=C1C(C)[SiH3]

| product | reaction energy (eV) |
|---|---|
| Cc1[pH+]onc1C(C)[SiH2-] | 1.79 ± 0.09 |
| C=C1PO[NH+]=C1C(C)[SiH2-] | 1.81 ± 0.03 |


C=NC(C)(CN(N)CO)ON

| product | reaction energy (eV) |
|---|---|
| C/N=C(/C)CN(N)CO.N=O | 1.20 ± 0.03 |
| C=NC(C)(CNN)ON.C=O | 0.87 ± 0.03 |


C=COCP(S)CC

| product | reaction energy (eV) |
|---|---|
| CCP1COC(C)S1 | -0.84 ± 0.02 |
| C=COCP=S.CC | 0.86 ± 0.02 |
| C#C.CCP(S)CO | 1.49 ± 0.02 |


C1NC[C@H]2NC[C@@H]1O2

| product | reaction energy (eV) |
|---|---|
| OC1CN=CCNC1 | 0.44 ± 0.02 |
| NCC1CNC=CO1 | 0.39 ± 0.02 |
| OC1CNC=CNC1 | 0.24 ± 0.02 |
| OC1CNCC=CN1 | 0.14 ± 0.02 |
| [CH-]1[NH2+]C[C@@H]2CN[C@H]1O2 | 2.63 ± 0.03 |
| CNCC1CN=CO1 | 0.16 ± 0.02 |
| C=NCC1NCCO1 | 0.63 ± 0.02 |